Loss of formic acid, calculated barrier (gas phase, no zero-point energy; closed-shell steps only)

(barrier; kJ/mol)
- CCC(F)(COC)OC=O → C/C=C(\F)COC.O=CO: 215 ± 3
- CCC(F)(COC)OC=O → CC/C(F)=C\OC.O=CO: 218 ± 3
- CCC(F)(COC)OC=O → C/C=C(/F)COC.O=CO: 224 ± 3
- CC(=O)OCC(=S)OCO → CC(=O)OCC=S.O=CO: 238 ± 3
- CB(COC(O)O)NC(=O)Cl → CB(CO)NC(=O)Cl.O=CO: 192 ± 3
- C/C=C(\C=O)COCO → C=C(C=O)CC.O=CO: 177 ± 2